Calculated start, saddle point and product (electronic energies, gas phase; from a machine-learned potential, ±0.8 kcal/mol)

O=Cc1c(O)co[nH]oc1Br → O=CC1=C(Br)ONOCC1=O ([1,3] hydrogen shift)

15
reactant, positions in Å
O 0.377 3.151 0.725
C 0.163 2.002 1.028
C 0.095 0.861 0.068
C -0.715 -0.282 0.494
O -1.581 0.088 1.505
C -0.779 -1.538 0.022
O -0.003 -2.119 -0.942
N 1.173 -1.400 -1.145
O 0.821 -0.200 -1.924
C 0.756 0.871 -1.110
Br 1.754 2.296 -1.791
H 0.007 1.713 2.075
H -1.999 -0.695 1.870
H -1.528 -2.233 0.370
H 1.600 -1.950 -1.888

15
transition state, 52.3 kcal/mol above the reactant
O 0.299 3.280 0.549
C 0.024 2.165 0.923
C 0.078 0.932 0.091
C -0.607 -0.215 0.628
O -1.161 -0.179 1.799
C -0.915 -1.528 0.127
O -0.107 -2.127 -0.868
N 1.102 -1.509 -0.865
O 0.995 -0.274 -1.766
C 0.759 0.834 -1.089
Br 1.543 2.287 -1.958
H -0.310 1.972 1.951
H -1.244 -1.415 1.561
H -1.951 -1.581 -0.200
H 1.639 -2.075 -1.522

15
product, -13.1 kcal/mol relative to the reactant
O 0.021 3.341 0.256
C -0.275 2.257 0.700
C 0.090 0.929 0.119
C -0.486 -0.197 0.909
O -0.719 -0.053 2.091
C -0.945 -1.484 0.253
O -0.300 -1.748 -0.983
N 1.059 -1.497 -0.771
O 1.377 -0.310 -1.524
C 0.896 0.806 -0.964
Br 1.580 2.234 -1.950
H -0.881 2.159 1.609
H -0.788 -2.296 0.960
H -2.006 -1.400 0.025
H 1.521 -2.178 -1.369

Changing bonds at start, saddle and product (Å; atoms numbered as listed): O5-H13 0.96, 1.26, 2.51; C6-H13 2.37, 1.48, 1.09